Computed reactions, easiest found (gas phase, no zero-point energy; reactants and products apart; closed-shell steps only; ±0.6 kcal/mol)

{
 "reactant": "C=C/C=C(\\C)C(C)(C)F",
 "reactions_kcal_mol": [
  {
   "product": "CC(C)(F)C1(C)C=CC1",
   "barrier": 48.8,
   "reaction_energy": 10.7,
   "type": "ring closure (ring of 4)"
  },
  {
   "product": "C=C/C=C(\\C)C(=C)C.F",
   "barrier": 54.2,
   "reaction_energy": 13.0,
   "type": "loss of hydrogen fluoride"
  },
  {
   "product": "C/C=C\\[C@]1(C)C[C@@]1(C)F",
   "barrier": 74.2,
   "reaction_energy": 12.8
  }
 ]
}

{
 "reactant": "C/N=c1/occ(O)s1.ClC[C@H]1[C@@H]2C[C@H]12",
 "reactions_kcal_mol": [
  {
   "product": "C=CC([CH-][s+]1c(O)co/c1=N/C)CCl",
   "barrier": 36.5,
   "reaction_energy": 8.3
  },
  {
   "product": "CN[C@]1([C@@]2(CCl)[C@H]3C[C@H]32)OC=C(O)S1",
   "barrier": 77.3,
   "reaction_energy": -7.1,
   "type": "addition"
  }
 ]
}

{
 "reactant": "CONC(N)O.ONCN=S",
 "reactions_kcal_mol": [
  {
   "product": "CON(SNCNO)C(N)O",
   "barrier": 17.4,
   "reaction_energy": -33.3,
   "type": "addition"
  }
 ]
}

{
 "reactant": "C=C(C)C[C@H](C)[Si@@H](C)Cl",
 "reactions_kcal_mol": [
  {
   "product": "C=C(C)C.C=C[SiH](C)Cl",
   "barrier": 55.6,
   "reaction_energy": 23.1
  },
  {
   "product": "C[C@@H]1C[C@H](C)[Si@@](C)(Cl)C1",
   "barrier": 60.1,
   "reaction_energy": -23.2
  },
  {
   "product": "C[C@H]1CC(C)(C)C[Si@@H]1Cl",
   "barrier": 64.7,
   "reaction_energy": -11.1
  },
  {
   "product": "C/C=[Si](\\C)Cl.C=C(C)C",
   "barrier": 69.8,
   "reaction_energy": 44.6
  },
  {
   "product": "C=C(CCC)C[SiH](C)Cl",
   "barrier": 88.2,
   "reaction_energy": -0.8
  },
  {
   "product": "C[C@H]1CC(C)(C)C[Si@H]1Cl",
   "barrier": 90.5,
   "reaction_energy": -11.3
  }
 ]
}

{
 "reactant": "C[C@](S)(/C=C/N)[C@H](N)O",
 "reactions_kcal_mol": [
  {
   "product": "CC(S)(C=O)/C=C/N.N",
   "barrier": 45.2,
   "reaction_energy": 11.6,
   "type": "loss of ammonia"
  },
  {
   "product": "C=C(/C=C/N)C(N)O.S",
   "barrier": 45.4,
   "reaction_energy": 19.9,
   "type": "loss of hydrogen sulfide"
  },
  {
   "product": "C[C@]([S-])(CC=[NH2+])[C@H](N)O",
   "barrier": 47.5,
   "reaction_energy": 32.5,
   "type": "[1,3] hydrogen shift"
  },
  {
   "product": "C[C@]1(S)C[C@H](N)N[C@@H]1O",
   "barrier": 67.7,
   "reaction_energy": -11.3
  }
 ]
}

{
 "reactant": "C=C(C)/C(C[SiH3])=N\\C",
 "reactions_kcal_mol": [
  {
   "product": "C=C(C)/C(C[SiH2-])=[NH+]\\C",
   "barrier": 42.8,
   "reaction_energy": 29.0,
   "type": "[1,4] hydrogen shift"
  },
  {
   "product": "C/N=C1/C[SiH2]C1(C)C",
   "barrier": 65.2,
   "reaction_energy": -2.6
  },
  {
   "product": "CN1[C@]2(C[SiH3])C[C@@]12C",
   "barrier": 71.9,
   "reaction_energy": 38.6
  }
 ]
}

{
 "reactant": "FCC1=CC/C1=C/Br",
 "reactions_kcal_mol": [
  {
   "product": "C=CC(=C=CBr)CF",
   "barrier": 40.7,
   "reaction_energy": 4.8,
   "type": "ring opening"
  },
  {
   "product": "C=C1C=C/C1=C/Br.F",
   "barrier": 78.9,
   "reaction_energy": 10.8,
   "type": "loss of hydrogen fluoride"
  },
  {
   "product": "FCC1=CC=C1CBr",
   "barrier": 83.2,
   "reaction_energy": 31.1,
   "type": "[1,3] hydrogen shift"
  }
 ]
}

{
 "reactant": "C=C1CCC1=S.CSNC1CC1",
 "reactions_kcal_mol": [
  {
   "product": "CSNC1(CC2=C(S)CC2)CC1",
   "barrier": 42.8,
   "reaction_energy": -20.5,
   "type": "addition"
  },
  {
   "product": "C=CCCC(=S)N(SC)C1CC1",
   "barrier": 54.8,
   "reaction_energy": -32.2
  }
 ]
}

{
 "reactant": "C#CC(=N)OC.O/C=C(/O)S",
 "reactions_kcal_mol": [
  {
   "product": "C=C(C(=N)OC)C(O)C(O)=S",
   "barrier": 21.3,
   "reaction_energy": -54.2,
   "type": "addition"
  },
  {
   "product": "C=C(C(=N)OC)C(O)C(=O)S",
   "barrier": 22.5,
   "reaction_energy": -55.6,
   "type": "addition"
  },
  {
   "product": "C=C(C(=N)OC)C(O)(S)C=O",
   "barrier": 30.2,
   "reaction_energy": -48.5,
   "type": "addition"
  },
  {
   "product": "COC(N)=C=CO/C(S)=C/O",
   "barrier": 30.2,
   "reaction_energy": -5.6,
   "type": "addition"
  }
 ]
}

{
 "reactant": "CC1=CC1(F)S.CCCOSO",
 "reactions_kcal_mol": [
  {
   "product": "C[C@]1(CCCOSO)C[C@]1(F)S",
   "barrier": 81.8,
   "reaction_energy": -38.4,
   "type": "addition"
  }
 ]
}

{
 "reactant": "C=C1CC=C=C(N)C1=O",
 "reactions_kcal_mol": [
  {
   "product": "C=C1CC=CC(=N)C1=O",
   "barrier": 34.7,
   "reaction_energy": -38.1,
   "type": "[1,3] hydrogen shift"
  },
  {
   "product": "C=C1C=CC2=C(N)C12O",
   "barrier": 67.0,
   "reaction_energy": 23.6
  },
  {
   "product": "CC12CC=C1C(=N)C2=O",
   "barrier": 74.0,
   "reaction_energy": 23.1
  }
 ]
}

{
 "reactant": "S=C1ON=C2CC2O1",
 "reactions_kcal_mol": [
  {
   "product": "N#CCC=O.O=C=S",
   "barrier": 8.1,
   "reaction_energy": -96.7
  },
  {
   "product": "O=C=S.O=NC1=CC1",
   "barrier": 44.6,
   "reaction_energy": 8.6,
   "type": "retro-[4+2] cycloaddition"
  }
 ]
}